Partners for OCc1ccco1: lowest calculated barriers found (gas phase, no zero-point energy; relative to separate molecules; from a machine-learned potential)

- ozone → OC[C@]12OC=C[C@H]1OOO2 (barrier 2.3 ± 1.0 kcal/mol, reaction energy -49.9 ± 1.0 kcal/mol)
- hydrogen bromide → OC[C@H]1C=C[C@H](Br)O1 (barrier 22.6 ± 0.6 kcal/mol, reaction energy -4.5 ± 0.6 kcal/mol)
- isoprene → C=C(C)[C@H]1C[C@H]2C=C[C@]1(CO)O2 (barrier 24.5 ± 0.5 kcal/mol, reaction energy -10.4 ± 0.5 kcal/mol)
- pyridine → OC[C@]12OC=C[C@H]1[C@@H]1C=C[C@H]2N=C1 (barrier 36.4 ± 0.9 kcal/mol, reaction energy 7.2 ± 0.9 kcal/mol)